Loss of isocyanic acid: 4 computed examples (gas phase, electronic energies; products apart; closed-shell steps only; from a machine-learned potential, ±0.7 kcal/mol)

barrier, reaction energy in kcal/mol
- CC1=NC=C=CPC1OC#N → CC1=NC=C=CP=C1.N=C=O: 17.4, -22.5
- C[SiH2]COC#N → C=[SiH]C.N=C=O: 44.5, 5.1
- CCC(C)(CS)C(N)=O → CCC(C)CS.N=C=O: 89.9, 18.7
- C=C(CC(N)=O)C(O)C=S → C=C(C)C(O)C=S.N=C=O: 63.9, 15.7